Lowest calculated barriers found (gas phase, electronic energies; reactants and products apart; closed-shell steps only; from a machine-learned potential, ±4 kJ/mol)

reaction, reaction energy, barrier (kJ/mol)
COC(=O)OCC1CCC1.c1cc[nH]c1 -> COC(=O)n1cccc1.OCC1CCC1 | +14 | 242